Calculated reactions, lowest barriers found (gas phase, electronic energies; products apart; closed-shell steps only; from a machine-learned potential, ±0.02 eV)

**CNC/C(C)=C(\C)Cl**
→ C=C(C)C(C)Cl.C=N: Ea = 2.46 eV, energy change 0.66 eV
→ C=C=C(C)CNC.Cl: Ea = 2.83 eV, energy change 1.34 eV
→ C[C@@H](Cl)[C@@]1(C)CN1C: Ea = 3.27 eV, energy change 0.36 eV
→ CC(Cl)C1(C)CNC1: Ea = 4.46 eV, energy change 0.07 eV